Isomers by computed energy, kJ/mol (gas phase, no zero-point energy; best shapes found)

C=Cc1ccc(C)o1  0
C=C/C(O)=C/C#CC  137 ± 1
C=CC(=O)CC#CC  138 ± 1
CC1=C=CC(=O)C1C  236 ± 1
C=CC1C=C=C(C)O1  299 ± 1

---

C=C1[C@@H](C)[C@@H]1NC=O  0
CC1=C(NC=O)C1C  31 ± 2
C=C1[C@@H](C)[C@@]1(N)C=O  42 ± 2
C=C1C(C)=C1C(N)O  125 ± 2
C=C1[C@@H](C)[C@]12N[C@@H]2O  161 ± 2

---

C=C(/C=C/C)O[Si](C)(C)C  0
CCC1C[Si](C)(C)CC1=O  15 ± 3
C/C=C/C(=O)C[Si](C)(C)C  51 ± 3
C/C=C/C(O)=C/[Si](C)(C)C  92 ± 3

---

N#CC(O)CC=O  0
N#CC(O)/C=C\O  33 ± 2
N#CC(O)/C=C/O  43 ± 2
C=COC(=N)C=O  64 ± 2

---

NO[C@@H]1C(=O)[C@H]2O[C@@H]12  0
NO/C=C\OC=C=O  20 ± 2
NO/C=C/OC=C=O  21 ± 2

---

C[SiH2]C[C@@H]1C(=O)NO[C@@H]1Cl  0
C[SiH2]C/C(=C/ON)C(=O)Cl  72 ± 3
C[Si@@H]1C[C@H]([C@@H](Cl)ON)C1=O  89 ± 3
C[SiH2]CC(=C=O)C(Cl)ON  118 ± 3